Loss of methylamine: 6 computed examples (gas phase, electronic energies; closed-shell steps only; ±0.6 kcal/mol)

barrier in kcal/mol
C/C=C/C(NC)OCN | C/C=C/C(=O)NC.CN | 66
CN[C@H](N)[C@H](CO)SC | CN.CS/C(=C\N)CO | 60
CN[C@H](N)[C@H](CO)SC | CN.CSC(C=N)CO | 58
CNC(C)(C)NN | CC(C)=NN.CN | 56
CCC(C)(O)N(C)NC | C=NC(C)(O)CC.CN | 70
C=C(CN)OC(C)NC | C=COC(=C)CN.CN | 70